Isomers, calculated energies in kJ/mol (gas phase, no zero-point energy; best shapes found; from a machine-learned potential, ±2 kJ/mol)

CC1(C)CC(=O)N1  0
CC(C)=CC(=N)O  25
CC1(C)CC(O)=N1  61
CC(C)(N)C=C=O  73
CC1(C)C=C(O)N1  133

---

CC1=CCC(=O)C=CC1  0
C=C[C@]1(C)C[C@@H]1C=C=O  129
C[C@@H]1[C@@]2(C=C=O)C[C@@]12C  190

---

CC(CC=O)C(=N)C#N  0
C[C@H]1C=CO[C@@]1(N)C#N  2
C[C@H]1[C@H](C=O)[C@]1(N)C#N  36
C=C/C=C\OC(N)=C=N  216

---

C=C(O)C(=C)CN  0
CC1=C(CN)CO1  64
C=CC1(CN)CO1  67
C=C=C(CN)CO  69

---

C=COC(=O)SCS  0
SCS[C@]12OC[C@H]1O2  205
[O-]C12OCC1[SH+]CS2  239

---

CB1N=C(C)CN1  0
C=C(C=N)NBC  137
CB=N/C(C)=C\N  140
CB/N=C\C(C)=N  167
CB/N=C(/C)C=N  174